Calculated reactions, lowest barriers found (electronic energies, gas phase; from a machine-learned potential, ±0.04 eV)

# CC(C)(C)COP(=O)(O)OP(=O)(O)O
1. CC(C)(C)CO[P+](O)(O)OP(=O)([O-])O; ΔE 0.40 eV; barrier 0.51 eV
2. CC(C)(C)COP(=O)([O-])[OH+]P(=O)(O)O; ΔE 1.57 eV; barrier 2.20 eV

# O=P(O)(O)OP(=O)(O)OCC1CO1
1. O=P([O-])(O)O[P+](O)(O)OCC1CO1; ΔE 0.40 eV; barrier 0.43 eV
2. O=P([O-])(OCC1CO1)O[P+](O)(O)O; ΔE 0.43 eV; barrier 0.46 eV
3. O=P(O)(O)OP(=O)(O)O/C=C\CO; ΔE -0.41 eV; barrier 3.23 eV

# COC(=O)COP(=O)(O)OP(=O)(O)O
1. COC(=O)COP(=O)([O-])O[P+](O)(O)O; ΔE 0.46 eV; barrier 0.49 eV

# O=[N+]([O-])COP(=O)(O)OP(=O)(O)O
1. O=NOCOP(=O)(O)OP(=O)(O)O; ΔE -0.12 eV; barrier 2.23 eV
2. O=NCOP1(O)(OP(=O)(O)O)OO1; ΔE 2.98 eV; barrier 3.82 eV
3. O=NCOP(=O)(O)OP(=O)(O)[OH+][O-]; ΔE 4.85 eV; barrier 5.01 eV